Easiest reactions found, calculated (gas phase, no zero-point energy; products apart, ions in contact; closed-shell steps only; from a machine-learned potential)

{"reactant": "COC(Cl)N(C)N", "reactions_kj_mol": [{"product": "C/N=C\\OC.NCl", "barrier": 198, "reaction_energy": 90, "error": 2}, {"product": "COC(N)N(C)Cl", "barrier": 223, "reaction_energy": 16, "error": 2}, {"product": "CCl.CN(N)C=O", "barrier": 243, "reaction_energy": -23, "error": 2, "type": "loss of chloromethane"}, {"product": "C[N+](C)(N)C([O-])Cl", "barrier": 284, "reaction_energy": 12, "error": 2, "type": "[1,3] shift of a group"}, {"product": "CO/C=[N+](\\C)N.[Cl-]", "barrier": 291, "reaction_energy": 79, "error": 2, "type": "loss of chloride"}, {"product": "CO[C-](Cl)N(C)[NH3+]", "barrier": 296, "reaction_energy": 295, "error": 2, "type": "[1,3] hydrogen shift"}, {"product": "CCl.CO/C=N\\N", "barrier": 308, "reaction_energy": 50, "error": 2, "type": "loss of chloromethane"}, {"product": "C=NC(Cl)OC.N", "barrier": 323, "reaction_energy": -5, "error": 2, "type": "loss of ammonia"}]}


{"reactant": "CCNC(N)F", "reactions_kj_mol": [{"product": "CCNC=N.F", "barrier": 113, "reaction_energy": 34, "error": 2, "type": "loss of hydrogen fluoride"}, {"product": "CC/N=C\\N.F", "barrier": 113, "reaction_energy": 42, "error": 2, "type": "loss of hydrogen fluoride"}, {"product": "CC/N=C/N.F", "barrier": 234, "reaction_energy": 35, "error": 2, "type": "loss of hydrogen fluoride"}]}


{"reactant": "C=C(C)NC[BH2-]S12=[O+]C1C=2C(=C)CC", "reactions_kj_mol": [{"product": "C=C(C)NC[BH-]1CC(CC)=C(C=O)[SH+]1", "barrier": 24, "reaction_energy": -227, "error": 4}]}


{"reactant": "C/N=N/[C@H](C)/N=N/[C@H](C)N", "reactions_kj_mol": [{"product": "CN/N=C(C)\\N=N\\C(C)N", "barrier": 267, "reaction_energy": -25, "error": 3, "type": "[1,3] hydrogen shift"}, {"product": "C/N=N/C(C)N/N=C(\\C)N", "barrier": 291, "reaction_energy": -38, "error": 3, "type": "[1,3] hydrogen shift"}, {"product": "C[N-]NC(C)=[N+]=NC(C)N", "barrier": 293, "reaction_energy": 73, "error": 3, "type": "[1,2] hydrogen shift"}, {"product": "C=NN[C@H](C)/N=N/[C@H](C)N", "barrier": 294, "reaction_energy": 0, "error": 3, "type": "[1,3] hydrogen shift"}, {"product": "C=C/N=N/C(C)/N=N/C.N", "barrier": 316, "reaction_energy": 78, "error": 3, "type": "loss of ammonia"}]}


{"reactant": "CO[C@H]1NN(C(C)=O)[C@@H](C)O1", "reactions_kj_mol": [{"product": "CC=O.CO/C=[NH+]\\N=C(\\C)[O-]", "barrier": 161, "reaction_energy": 134, "error": 3, "type": "retro-[3+2] cycloaddition"}]}


{"reactant": "CN(CC(=O)O)ON(O)Cl", "reactions_kj_mol": [{"product": "CN(CC(=O)O)ON=O.Cl", "barrier": 55, "reaction_energy": -113, "error": 3, "type": "loss of hydrogen chloride"}]}


{"reactant": "O=C(Cl)C1CC1=O", "reactions_kj_mol": [{"product": "O=C1CC=C(Cl)O1", "barrier": 65, "reaction_energy": -116, "error": 2, "type": "[1,3] shift of a group"}, {"product": "O=C=C/C=C(\\O)Cl", "barrier": 114, "reaction_energy": -17, "error": 2}, {"product": "Cl.O=C=C1CC1=O", "barrier": 202, "reaction_energy": 121, "error": 2, "type": "loss of hydrogen chloride"}, {"product": "O=C=CC(=O)CCl", "barrier": 277, "reaction_energy": -75, "error": 2}]}


{"reactant": "CC(ON)N1CCCC1", "reactions_kj_mol": [{"product": "CC([NH2+][O-])N1CCCC1", "barrier": 215, "reaction_energy": 69, "error": 3, "type": "[1,2] shift of a group"}, {"product": "C=CN1CCCC1.NO", "barrier": 246, "reaction_energy": 72, "error": 9}, {"product": "CC(=O)N1CCCC1.N", "barrier": 330, "reaction_energy": -220, "error": 3, "type": "loss of ammonia"}, {"product": "CC(ON)[NH+]1C[CH-]CC1", "barrier": 344, "reaction_energy": 331, "error": 3, "type": "hydrogen shift"}, {"product": "CC=[N+]1CCCC1.[NH-]O", "barrier": 345, "reaction_energy": 237, "error": 9}]}